Calculated reactions, lowest barriers found (gas phase, no zero-point energy; products apart)

CO[C@H](F)S[C@](C)([SiH3])S
  CC([SiH3])=S.COC(F)S   activation energy 42.4 ± 0.7 kcal/mol; ΔE +20.7 ± 0.6 kcal/mol
  COC(F)SC(C)=S.[SiH4]   activation energy 72.1 ± 0.6 kcal/mol; ΔE +19.0 ± 0.6 kcal/mol

* * *

CCS[C@]1(C(C)=O)NC[C@H]1C
  CC(=O)C1=NCC1C.CCS   activation energy 46.6 ± 0.8 kcal/mol; ΔE +19.4 ± 0.8 kcal/mol

* * *

CC1CC23C=P12O3
  CC1CC(=O)C=P1   activation energy 14.1 ± 0.5 kcal/mol; ΔE -61.6 ± 0.5 kcal/mol
  C#CCC(C)P=O   activation energy 20.6 ± 0.5 kcal/mol; ΔE -32.8 ± 0.5 kcal/mol

* * *

[NH+]#CCc1ccccc1
  N=C[CH+]c1ccccc1   activation energy 43.9 ± 0.7 kcal/mol; ΔE +15.6 ± 0.6 kcal/mol  ([1,2] hydrogen shift)
  N=C=CC1C=C[CH+]C=C1   activation energy 54.0 ± 0.7 kcal/mol; ΔE +42.2 ± 0.7 kcal/mol  ([1,2] hydrogen shift)
  [C]1CC2=C[CH+]C=CC2N1   activation energy 61.2 ± 0.7 kcal/mol; ΔE +60.1 ± 0.7 kcal/mol  (ring closure (ring of 5))
  C1=C[C@@]23C=C[C@@H]1[NH+]=C2C3   activation energy 64.7 ± 0.6 kcal/mol; ΔE +58.3 ± 0.7 kcal/mol
  C#CCc1cccc[nH+]1   activation energy 108.3 ± 2.1 kcal/mol; ΔE +1.2 ± 0.6 kcal/mol